[1,6] hydrogen shift, calculated (gas phase, electronic energies; closed-shell steps only; machine-learned potential)

(reaction energy, barrier; kcal/mol)
CNC1=C(C)C(C)C(Br)=C=N1 → CNC1=N[C]C(Br)=C(C)C1C: -2.6 ± 2.1, 37.7 ± 0.8
C#CSC(=C=C)[C@H](C)[C@H](O)Cl → C#C/C(=[S+]\[C-]=C)[C@H](C)[C@H](O)Cl: +30.4 ± 0.8, 44.9 ± 0.8
CC#CS/C(C#N)=C\CN → C=C=C=[S+][C-](C#N)CCN: +32.2 ± 0.7, 53.0 ± 0.7
ON=C=CC#CCl → [O-][N+]#CC=C=CCl: -12.4 ± 0.5, 54.5 ± 0.5
CC#COC#CCSC → C=C=C=[O+]/[C-]=C/CSC: +38.6 ± 2.1, 58.3 ± 0.6
C=C(C)C/N=C(/[O-])F → C=C([CH2-])C/N=C(/O)F: +56.4 ± 0.6, 66.6 ± 0.6
CNC1=C(C)C(C)C(Br)=C=N1 → C=C1C(NC)=N[C][C@H](Br)[C@@H]1C: -0.7 ± 0.8, 66.9 ± 0.8